Calculated start, saddle point and product (gas phase, electronic energies; ±0.6 kcal/mol)

C=C(CS)O/C(CO)=N/O → CC1(O/C(CO)=N/O)CS1

Reactant (Å):
C 1.608 0.202 -2.097
C 0.767 0.549 -1.131
C 0.791 1.849 -0.400
S -0.663 2.888 -0.743
O -0.301 -0.299 -0.847
C -0.364 -0.863 0.375
C -1.629 -1.636 0.628
O -2.352 -1.128 1.727
N 0.609 -0.730 1.192
O 0.316 -1.437 2.388
H 2.398 0.875 -2.392
H 1.511 -0.748 -2.599
H 0.773 1.687 0.674
H 1.702 2.387 -0.652
H -0.458 2.986 -2.062
H -2.266 -1.546 -0.247
H -1.366 -2.687 0.771
H -1.775 -1.200 2.492
H 1.121 -1.314 2.895

Transition state (Å), 49.7 kcal/mol above it:
C 0.963 0.596 -2.518
C 0.843 0.371 -1.142
C 0.745 1.569 -0.290
S -0.875 2.235 -0.912
O 0.473 -0.829 -0.736
C -0.006 -1.019 0.557
C -1.504 -1.013 0.727
O -1.920 -0.282 1.851
N 0.900 -1.277 1.406
O 0.337 -1.604 2.645
H 1.678 1.353 -2.815
H 0.824 -0.241 -3.186
H 0.691 1.352 0.773
H 1.556 2.263 -0.499
H -0.098 1.378 -2.324
H -1.935 -0.529 -0.145
H -1.842 -2.054 0.765
H -1.521 -0.686 2.626
H 1.111 -1.748 3.192

Product (Å), at -0.7 kcal/mol:
C 0.968 0.667 -2.504
C 0.683 0.625 -1.034
C 1.488 1.409 -0.081
S -0.225 2.006 -0.276
O 0.320 -0.691 -0.685
C -0.277 -0.882 0.531
C -1.785 -0.876 0.562
O -2.344 -0.147 1.626
N 0.509 -1.186 1.487
O -0.233 -1.518 2.641
H 1.294 1.663 -2.789
H 1.752 -0.054 -2.739
H 1.701 0.947 0.874
H 2.254 2.058 -0.482
H 0.076 0.408 -3.068
H -2.133 -0.420 -0.361
H -2.117 -1.921 0.572
H -1.970 -0.501 2.436
H 0.457 -1.752 3.264

Bond lengths, start to saddle to product (Å; atoms in order): S4–H15 1.34, 1.83, 3.23; C1–H15 3.47, 1.33, 1.09; C2–S4 2.77, 2.54, 1.82


CC(=O)C(C)(S)CCN → C[C@@]1(O)S[C@]1(C)CCN

Reactant (Å):
C 2.190 -1.626 -0.038
C 1.140 -1.086 -0.973
O 1.357 -0.963 -2.157
C -0.190 -0.613 -0.365
C -0.510 -1.285 0.969
S -1.557 -1.043 -1.497
C -0.036 0.911 -0.211
C -1.187 1.601 0.500
N -0.999 3.049 0.417
H 3.114 -1.771 -0.587
H 2.354 -0.945 0.797
H 1.858 -2.576 0.380
H -1.504 -0.994 1.304
H 0.200 -0.984 1.739
H -0.494 -2.368 0.875
H -0.883 -0.746 -2.614
H 0.083 1.336 -1.210
H 0.887 1.126 0.337
H -2.133 1.255 0.071
H -1.188 1.332 1.556
H -1.720 3.525 0.941
H -1.094 3.353 -0.544

Transition state (Å), 31.7 kcal/mol above it:
C 2.080 -1.885 -0.233
C 1.039 -1.072 -0.891
O 1.243 -0.767 -2.117
C -0.166 -0.547 -0.213
C -0.384 -1.164 1.161
S -1.408 -1.120 -1.441
C -0.063 0.990 -0.130
C -1.306 1.632 0.463
N -1.232 3.080 0.263
H 2.904 -2.084 -0.910
H 2.425 -1.385 0.671
H 1.622 -2.824 0.080
H -1.358 -0.857 1.532
H 0.375 -0.838 1.879
H -0.390 -2.250 1.104
H 0.287 -0.530 -2.427
H 0.082 1.383 -1.138
H 0.809 1.282 0.466
H -2.187 1.166 0.015
H -1.340 1.450 1.538
H -1.998 3.536 0.742
H -1.347 3.292 -0.720

Product (Å), at 6.0 kcal/mol:
C 1.760 -2.299 -0.527
C 0.935 -1.112 -0.933
O 1.677 -0.366 -1.839
C 0.012 -0.427 0.012
C -0.152 -0.969 1.413
S -0.845 -1.383 -1.317
C -0.116 1.078 -0.077
C -1.448 1.607 0.432
N -1.529 3.041 0.161
H 2.075 -2.828 -1.424
H 2.652 -1.954 -0.001
H 1.206 -2.981 0.105
H -1.145 -0.734 1.794
H 0.586 -0.511 2.075
H -0.035 -2.046 1.448
H 1.101 0.285 -2.245
H -0.006 1.409 -1.110
H 0.694 1.542 0.493
H -2.258 1.025 -0.023
H -1.517 1.473 1.511
H -2.359 3.436 0.581
H -1.604 3.201 -0.834

Changing bonds at start, saddle and product (Å; atoms numbered as listed): S6–H16 1.34, 2.05, 2.73; C2–S6 2.75, 2.51, 1.84; O3–H16 2.30, 1.03, 0.96


C/C=C(/CC)N=N → C=C/C(CC)=N\N ([1,5] hydrogen shift)

Reactant (Å):
C 1.582 1.836 0.247
C 0.279 1.203 -0.124
C 0.010 -0.100 -0.279
C -1.364 -0.644 -0.542
C -1.972 -1.311 0.690
N 0.969 -1.134 -0.059
N 2.073 -0.937 -0.613
H 2.102 2.203 -0.640
H 1.412 2.687 0.905
H 2.251 1.137 0.740
H -0.566 1.872 -0.244
H -1.997 0.175 -0.881
H -1.309 -1.367 -1.358
H -2.080 -0.589 1.498
H -2.954 -1.723 0.463
H -1.334 -2.119 1.042
H 2.662 -1.739 -0.358

Transition state (Å), 24.6 kcal/mol above it:
C 1.516 1.781 0.106
C 0.220 1.228 -0.049
C -0.006 -0.092 -0.437
C -1.390 -0.639 -0.645
C -1.973 -1.271 0.616
N 0.959 -1.010 -0.257
N 2.198 -0.610 -0.192
H 2.136 1.850 -0.784
H 1.598 2.652 0.746
H 2.164 0.643 0.329
H -0.636 1.747 0.373
H -2.035 0.168 -0.995
H -1.350 -1.381 -1.443
H -2.046 -0.534 1.416
H -2.968 -1.671 0.430
H -1.332 -2.080 0.959
H 2.712 -1.333 0.314

Product (Å), at -6.1 kcal/mol:
C 1.244 2.019 0.044
C 0.233 1.158 0.224
C 0.094 -0.191 -0.349
C -1.311 -0.660 -0.624
C -2.048 -1.050 0.656
N 1.032 -1.038 -0.590
N 2.343 -0.679 -0.347
H 2.097 1.788 -0.575
H 1.198 3.004 0.484
H 2.450 -0.025 0.423
H -0.617 1.490 0.809
H -1.862 0.127 -1.142
H -1.247 -1.518 -1.291
H -2.101 -0.218 1.359
H -3.068 -1.362 0.437
H -1.536 -1.874 1.149
H 2.866 -1.522 -0.178

Bond lengths, start to saddle to product (Å; atoms in order): C1–H10 1.09, 1.33, 2.40; N7–H10 2.48, 1.36, 1.02